Computed barriers for different R in [R]CCCl with silane (electronic energies, gas phase; reactants and products apart; closed-shell steps only; lowest routes found; ±0.4 kcal/mol)

R = chloro: ClCCCl.[SiH4] → CCCl.[SiH3]Cl

barrier, reaction energy (kcal/mol)
- isopropyl  67.8  -35.2
- ethyl  68.5  -35.6
- methyl  69.0  -35.5
- H  70.5  -35.7
- chloro  72.1  -37.2
- trifluoromethyl  73.2  -38.5